Calculated reactions, lowest barriers found (electronic energies, gas phase; products apart; from a machine-learned potential)

**C=C1C(F)=C(C)[C@@]1(C)[C@@H](C)O**

| product | barrier (kcal/mol) | reaction energy (kcal/mol) | kind |
|---|---|---|---|
| C=C=C(F)/C(C)=C(/C)C(C)O | 44.5 ± 0.8 | 15.5 ± 0.8 | ring opening |
| CC1=C(C)C(F)=C1C.CC=O | 68.5 ± 0.8 | 48.3 ± 0.8 | loss of acetaldehyde |
| CC1=C(F)[C@]2(C)C[C@]12[C@@H](C)O | 81.0 ± 2.1 | 17.2 ± 0.8 |  |
| C=C1C(F)=C(C)C1C.CC=O | 92.0 ± 0.8 | 15.9 ± 0.8 | loss of acetaldehyde |